Computed reactant, transition state and product (electronic energies, gas phase; machine-learned potential, ±0.6 kcal/mol)

C=C(C)B(CC)C(C)O → C=CC.CCB1OC1C (loss of propene)

24
reactant, positions in Å
C 0.72 0.86 -2.37
C 0.81 -0.08 -1.41
C 1.93 -1.08 -1.47
B -0.26 -0.15 -0.26
C -0.21 -1.33 0.78
C 0.64 -0.87 1.99
C -1.24 1.08 -0.05
C -2.40 0.87 0.90
O -0.39 2.08 0.56
H -0.08 1.59 -2.38
H 1.43 0.92 -3.18
H 2.50 -1.09 -0.54
H 1.54 -2.09 -1.61
H 2.62 -0.86 -2.29
H -1.20 -1.59 1.14
H 0.24 -2.23 0.37
H 0.69 -1.66 2.75
H 0.21 0.02 2.46
H 1.66 -0.62 1.69
H -1.64 1.48 -0.99
H -2.06 0.51 1.86
H -2.94 1.81 1.05
H -3.10 0.14 0.49
H 0.34 2.26 -0.04

24
transition state, 41 kcal/mol above the reactant
C 0.76 1.09 -2.31
C 0.88 0.21 -1.30
C 1.93 -0.86 -1.33
B -0.32 -0.00 -0.02
C -0.02 -1.14 1.03
C 0.98 -0.71 2.11
C -1.59 0.84 -0.27
C -2.82 0.64 0.56
O -0.51 1.48 0.48
H 0.04 1.90 -2.27
H 1.41 1.05 -3.18
H 2.51 -0.87 -0.41
H 1.48 -1.84 -1.43
H 2.61 -0.71 -2.17
H -0.96 -1.41 1.51
H 0.33 -2.05 0.54
H 1.16 -1.50 2.84
H 0.61 0.16 2.64
H 1.95 -0.44 1.68
H -1.77 1.33 -1.23
H -2.58 0.18 1.51
H -3.31 1.60 0.76
H -3.53 0.00 0.03
H 0.56 1.04 -0.34

24
product, -1 kcal/mol relative to the reactant
C 0.99 0.79 -2.23
C 1.80 0.46 -1.23
C 2.77 -0.68 -1.27
B -1.01 0.03 0.56
C -0.26 -1.21 1.10
C 0.83 -0.91 2.12
C -2.07 0.81 -0.19
C -3.47 1.04 0.29
O -1.00 1.35 0.75
H 0.31 1.63 -2.13
H 0.98 0.25 -3.16
H 3.79 -0.33 -1.10
H 2.55 -1.41 -0.49
H 2.74 -1.19 -2.23
H -1.02 -1.88 1.54
H 0.13 -1.77 0.25
H 1.28 -1.83 2.50
H 0.44 -0.35 2.97
H 1.63 -0.31 1.68
H -1.88 1.16 -1.20
H -3.61 0.67 1.30
H -3.73 2.10 0.27
H -4.17 0.51 -0.36
H 1.77 1.04 -0.31

Bond lengths, start to saddle to product (Å; atoms in order): C2–B4 1.57, 1.76, 3.36; O9–H24 0.96, 1.41, 2.98; C2–H24 2.74, 1.31, 1.08; B4–O9 2.39, 1.57, 1.34